Computed reactions, easiest found (gas phase, electronic energies; reactants and products apart; machine-learned potential)

# C[SiH](F)C(=C=S)CS

| product | barrier (kcal/mol) | reaction energy (kcal/mol) | kind |
|---|---|---|---|
| C=C(C(=S)S)[SiH](C)F | 41.8 ± 0.6 | -5.8 ± 0.6 | [1,3] shift of a group |
| C=S.C[SiH](F)C#CS | 46.4 ± 0.6 | 39.3 ± 0.6 |  |
| C=S.C[SiH](F)C=C=S | 48.6 ± 0.6 | 25.7 ± 0.6 |  |
| C[Si@@H](F)[C@@H]1CSC1=S | 58.1 ± 0.6 | -10.7 ± 0.6 |  |

* * *

# CCC1=C(C(=O)O)CC1

| product | barrier (kcal/mol) | reaction energy (kcal/mol) | kind |
|---|---|---|---|
| C=C(CC)C(=C)C(=O)O | 35.8 ± 0.4 | -3.1 ± 0.4 | ring opening |
| C/C=C1\CCC1=C=O.O | 64.1 ± 0.4 | 38.6 ± 0.4 | loss of water |
| CC[C@@H]1CC[C@@]12OC2=O | 65.7 ± 0.4 | 25.3 ± 0.4 |  |
| C[C@@H]1[C@H]2CC[C@@]12C(=O)O | 66.8 ± 2.0 | 6.8 ± 0.4 |  |
| CCC1=CCC1.O=C=O | 68.1 ± 0.4 | -0.1 ± 0.4 | loss of carbon dioxide |
| OC(O)=C1CCC12CC2 | 72.0 ± 0.4 | 36.9 ± 0.4 |  |

* * *

# NN.O=C1C=CC(=O)N1

| product | barrier (kcal/mol) | reaction energy (kcal/mol) | kind |
|---|---|---|---|
| NNC1(O)C=CC(=O)N1 | 36.1 ± 0.7 | -3.3 ± 0.6 | addition |
| C=CC(=O)N=C=O.NN | 59.7 ± 0.7 | 16.1 ± 0.6 |  |
| NNC1C=C(O)NC1=O | 69.9 ± 0.7 | 1.5 ± 0.6 | addition |

* * *

# CN.O=C1C=CC(=O)N1

| product | barrier (kcal/mol) | reaction energy (kcal/mol) | kind |
|---|---|---|---|
| CNC1CC(=O)NC1=O | 33.8 ± 0.7 | -21.5 ± 0.6 | addition |
| CNC1(O)C=CC(=O)N1 | 33.9 ± 0.7 | -2.2 ± 0.6 | addition |
| CNC(=O)/C=C\C(N)=O | 39.5 ± 0.6 | -14.2 ± 0.6 |  |
| C=CC(=O)N=C=O.CN | 56.3 ± 0.7 | 16.1 ± 0.6 |  |
| CNC1C=C(O)NC1=O | 67.9 ± 0.7 | 3.4 ± 0.6 | addition |

* * *

# O[C@@]1(CF)N[C@@H]1S

| product | barrier (kcal/mol) | reaction energy (kcal/mol) | kind |
|---|---|---|---|
| NC(O)(C=S)CF | 31.8 ± 0.5 | -15.3 ± 0.5 |  |
| NC(S)C(=O)CF | 42.2 ± 0.5 | -18.9 ± 0.5 |  |
| O=C(CF)NCS | 46.9 ± 0.5 | -35.6 ± 0.5 |  |
| OC(CF)NC=S | 55.7 ± 0.5 | -27.0 ± 0.5 |  |
| NC(S)/C(O)=C/F | 59.8 ± 0.5 | -11.1 ± 0.5 |  |
| FCC1=NC1S.O | 63.4 ± 0.5 | 22.8 ± 0.5 | loss of water |
| OC1(CF)C=N1.S | 65.8 ± 0.5 | 25.8 ± 0.5 | loss of hydrogen sulfide |

* * *

# Cl.N=C=NCc1ccccc1

| product | barrier (kcal/mol) | reaction energy (kcal/mol) | kind |
|---|---|---|---|
| N=C(Cl)NCc1ccccc1 | 15.1 ± 0.8 | -19.6 ± 0.8 | addition |
| N=C=NCC1=CC=CC(Cl)C1 | 46.9 ± 0.9 | 13.2 ± 0.8 | addition |